Easiest reactions found, calculated (gas phase, no zero-point energy; products apart; closed-shell steps only)

CS(=O)CNC(=O)Cc1ccco1

| product | reaction energy (kcal/mol) | barrier (kcal/mol) | kind |
|---|---|---|---|
| [CH2-][S+](O)CNC(=O)Cc1ccco1 | +29.2 ± 0.9 | 51.5 ± 0.9 | [1,3] hydrogen shift |
| [CH2-][S+]1CNC(O)(Cc2ccco2)O1 | +34.1 ± 0.9 | 53.2 ± 0.9 |  |
| CS(=O)C[NH2+]/C([O-])=C\c1ccco1 | +36.6 ± 0.9 | 79.4 ± 0.9 | [1,3] hydrogen shift |
| CN(CSO)C(=O)Cc1ccco1 | +4.9 ± 0.9 | 82.7 ± 0.9 |  |

---

COC(=O)CC(=O)NCC(C)C

| product | reaction energy (kcal/mol) | barrier (kcal/mol) | kind |
|---|---|---|---|
| COC(=O)C/C(O)=N\CC(C)C | +16.6 ± 0.8 | 50.5 ± 0.9 | [1,3] hydrogen shift |
| C=C(O)OC.CC(C)CN=C=O | +44.3 ± 0.8 | 55.0 ± 0.8 |  |
| CC(C)CN1C(=O)CC1=O.CO | +29.0 ± 0.8 | 67.0 ± 0.8 | loss of methanol |
| CO/C([O-])=C\C(=O)[NH2+]CC(C)C | +30.5 ± 0.8 | 71.4 ± 0.8 | [1,3] hydrogen shift |
| CC(C)CN=C=O.COC(C)=O | +18.2 ± 0.8 | 85.1 ± 0.8 |  |

---

COCNC(=O)Cc1cccs1

| product | reaction energy (kcal/mol) | barrier (kcal/mol) | kind |
|---|---|---|---|
| COC/N=C(/O)Cc1cccs1 | +14.5 ± 0.8 | 49.0 ± 0.8 | [1,3] hydrogen shift |
| COCN=C=O.Cc1cccs1 | +17.8 ± 0.8 | 88.1 ± 0.9 |  |
| C=C=CC(=S)CC(=O)NCOC | +44.3 ± 0.8 | 105.5 ± 0.8 |  |
| COC=N.O[C]Cc1cccs1 | +77.1 ± 0.8 | 106.5 ± 0.8 |  |

---

CC(=O)NC[Si](C)(C)C

| product | reaction energy (kcal/mol) | barrier (kcal/mol) | kind |
|---|---|---|---|
| C/C(O)=N\C[Si](C)(C)C | +13.7 ± 0.6 | 45.5 ± 0.6 | [1,3] hydrogen shift |
| CC(=N)OC[Si](C)(C)C | +17.2 ± 0.6 | 70.2 ± 0.6 | [1,3] shift of a group |
| CC1(O)C[Si](C)(C)CN1 | +12.3 ± 0.6 | 72.5 ± 0.6 |  |
| C=C=O.C[Si](C)(C)CN | +43.4 ± 0.6 | 76.8 ± 0.6 | loss of ketene |
| C.C[Si](C)(C)CN=C=O | +16.1 ± 0.6 | 85.1 ± 0.6 | loss of methane |

---

C#CCC(=O)NCCC=C

| product | reaction energy (kcal/mol) | barrier (kcal/mol) | kind |
|---|---|---|---|
| C#CCC(=O)N=C.C=CC | +35.6 ± 0.7 | 57.5 ± 0.7 | loss of propene |
| C=C=C.C=CCCN=C=O | +18.9 ± 0.7 | 60.2 ± 0.7 |  |
| C#CCC(=N)O.C=CC=C | +28.7 ± 0.7 | 60.9 ± 0.7 | loss of butadiene |
| C#CC.C=CCCN=C=O | +17.6 ± 0.7 | 87.3 ± 0.7 |  |

---

NCNC(=O)CN[N+](=O)[O-]

| product | reaction energy (kcal/mol) | barrier (kcal/mol) | kind |
|---|---|---|---|
| NCNC(=O)C/N=[N+](\[O-])O | +6.7 ± 0.7 | 41.7 ± 0.7 | [1,3] hydrogen shift |
| N=CC(=O)NCN.O=NO | +0.6 ± 0.7 | 49.0 ± 0.7 |  |
| C=N.NCNC(=O)ON=O | +7.5 ± 0.7 | 72.3 ± 0.7 |  |
| C=N.NCN=C=O.O=NO | +24.9 ± 0.7 | 78.6 ± 0.7 |  |
| NCNOC(=O)CNN=O | +16.3 ± 0.7 | 90.5 ± 0.7 |  |

---

CC(=O)OCNC(=O)COS(C)(=O)=O

| product | reaction energy (kcal/mol) | barrier (kcal/mol) | kind |
|---|---|---|---|
| C=NC(=O)COS(C)(=O)=O.CC(=O)O | +26.8 ± 1.0 | 36.4 ± 1.0 | loss of acetic acid |
| CC(=O)OCN1C(=O)COS1(C)(=O)O | +47.5 ± 1.0 | 58.0 ± 1.0 |  |
| CC(=O)OCN/C(O)=C\OS(C)(=O)=O | +25.4 ± 1.0 | 63.7 ± 1.0 | [1,3] hydrogen shift |
| C=S(=O)(O)OCC(=O)NCOC(C)=O | +48.2 ± 1.0 | 68.9 ± 1.0 | [1,3] hydrogen shift |
| CC(=O)OCN=C=O.COS(C)(=O)=O | +20.8 ± 1.0 | 96.2 ± 1.0 |  |

---

CNC(=O)CN(C)C

| product | reaction energy (kcal/mol) | barrier (kcal/mol) | kind |
|---|---|---|---|
| C/N=C(/O)CN(C)C | +16.9 ± 0.6 | 50.3 ± 0.6 | [1,3] hydrogen shift |
| CN/C(O)=C\N(C)C | +26.6 ± 0.6 | 67.5 ± 0.6 | [1,3] hydrogen shift |
| C[NH2+]/C([O-])=C/N(C)C | +47.5 ± 0.6 | 76.9 ± 0.6 | [1,3] hydrogen shift |
| C=C(O)NC.C=NC | +39.9 ± 0.6 | 77.1 ± 0.6 |  |
| C[NH2+]/C([O-])=C\N(C)C | +40.5 ± 0.6 | 79.7 ± 0.6 | [1,3] hydrogen shift |
| CN(C)C.CN=C=O | +20.8 ± 0.6 | 91.2 ± 0.6 |  |

---

CCCNC(C)=O

| product | reaction energy (kcal/mol) | barrier (kcal/mol) | kind |
|---|---|---|---|
| CCC/N=C(\C)O | +13.5 ± 0.5 | 45.6 ± 0.5 | [1,3] hydrogen shift |
| C=CC.CC(=N)O | +30.3 ± 0.5 | 64.3 ± 0.5 | loss of propene |
| C=C(O)NCCC | +26.3 ± 0.5 | 66.4 ± 0.5 | [1,3] hydrogen shift |
| CCCOC(C)=N | +15.5 ± 0.5 | 72.2 ± 0.5 | [1,3] shift of a group |
| C=C=O.CCCN | +42.8 ± 0.5 | 76.3 ± 0.5 | loss of ketene |
| CC1(O)CCCN1 | +10.7 ± 0.5 | 83.8 ± 0.5 |  |
| C.CCCN=C=O | +15.3 ± 0.5 | 85.7 ± 0.5 | loss of methane |
| C=CC.CC(N)=O | +19.7 ± 0.5 | 87.5 ± 0.5 | loss of propene |
| CC(=O)CCCN | +13.1 ± 0.5 | 89.2 ± 0.5 |  |
| C=NC(C)=O.CC | +32.4 ± 0.5 | 99.9 ± 0.5 | loss of ethane |
| C=N.CCC(C)=O | +35.7 ± 0.5 | 108.8 ± 0.5 |  |
| C.O=C1CCCN1 | +4.7 ± 0.5 | 113.0 ± 0.5 | loss of methane |

---

C#CCC(=O)NCCl

| product | reaction energy (kcal/mol) | barrier (kcal/mol) | kind |
|---|---|---|---|
| C#CCC(=O)N=C.Cl | +29.4 ± 0.6 | 42.3 ± 0.6 | loss of hydrogen chloride |
| C#CCC([O-])(Cl)[NH+]=C | +38.4 ± 0.6 | 44.4 ± 0.6 | [1,3] shift of a group |
| C#CC/C(O)=N\CCl | +15.9 ± 0.6 | 49.0 ± 0.6 | [1,3] hydrogen shift |
| C=C=C.O=C=NCCl | +21.2 ± 0.6 | 59.7 ± 0.6 |  |
| C#C/C=C(/O)NCCl | +17.0 ± 0.6 | 62.6 ± 0.6 | [1,3] hydrogen shift |

---

CC(=O)NCC(=O)NCCCl

| product | reaction energy (kcal/mol) | barrier (kcal/mol) | kind |
|---|---|---|---|
| CC1(O)NCC(=O)N1CCCl | +11.5 ± 0.8 | 50.6 ± 0.8 |  |
| CC(=O)NC/C(O)=N\CCCl | +15.8 ± 0.8 | 52.1 ± 0.8 | [1,3] hydrogen shift |
| C/C(O)=N/CC(=O)NCCCl | +12.0 ± 0.8 | 54.2 ± 0.8 |  |
| C=C1NCC(O)(NCCCl)O1 | +38.8 ± 0.8 | 61.0 ± 0.8 |  |
| C=CCl.CC(=O)NCC(=N)O | +33.2 ± 0.8 | 67.2 ± 0.8 |  |
| C=C=O.NCC(=O)NCCCl | +41.6 ± 0.8 | 76.8 ± 0.8 | loss of ketene |
| CNC(C)=O.O=C=NCCCl | +22.3 ± 0.8 | 90.8 ± 0.8 |  |
| C.O=C=NCC(=O)NCCCl | +18.1 ± 0.8 | 91.0 ± 0.8 | loss of methane |

---

CC(C)(C)CNC(=O)CCN

| product | reaction energy (kcal/mol) | barrier (kcal/mol) | kind |
|---|---|---|---|
| C=C(O)NCC(C)(C)C.C=N | +49.5 ± 0.8 | 57.2 ± 0.8 |  |
| C=C.CC(C)(C)CNC(N)=O | +16.3 ± 0.8 | 79.2 ± 0.8 | loss of ethylene |
| CC(C)(C)C[NH2+]/C([O-])=C/CN | +45.7 ± 0.8 | 79.3 ± 0.8 | [1,3] hydrogen shift |
| CC(C)(C)CN=C=O.CCN | +20.4 ± 0.8 | 88.7 ± 0.8 |  |
| C=NC(=O)CCN.CC(C)C | +37.1 ± 0.8 | 102.1 ± 0.8 |  |